Computed reactions, easiest found (gas phase, no zero-point energy; products apart; machine-learned potential, ±0.02 eV)

Start: CCO[C@@H]1N[C@H]1CF
- CCO/C=[NH+]/[CH-]CF: barrier 1.75 eV, ΔE 1.13 eV  (ring opening)
- CCO.FCC1C=N1: barrier 2.88 eV, ΔE 1.22 eV  (loss of ethanol)
- CCO/C=N/CCF: barrier 2.89 eV, ΔE -0.90 eV
- C=C.O[C@@H]1N[C@H]1CF: barrier 3.11 eV, ΔE 0.80 eV  (loss of ethylene)
- CCOC(N)/C=C/F: barrier 3.19 eV, ΔE -0.47 eV
- CCNC(C=O)CF: barrier 3.22 eV, ΔE -0.85 eV
- C=C1NC1OCC.F: barrier 3.33 eV, ΔE 0.95 eV  (loss of hydrogen fluoride)